Easiest reactions found, calculated (gas phase, electronic energies; products apart; ±2 kJ/mol)

From N#COCNCO
1. C=NCO.N=C=O; barrier 48 kJ/mol   ΔE -14 kJ/mol
2. O=C=NCNCO; barrier 73 kJ/mol   ΔE -90 kJ/mol
3. C=NCO.N#CO; barrier 124 kJ/mol   ΔE +89 kJ/mol
4. C=O.N#COCN; barrier 219 kJ/mol   ΔE +70 kJ/mol
5. C=NCOC#N.O; barrier 262 kJ/mol   ΔE +71 kJ/mol